Calculated barriers for different R in [R]C1CN1 with water (gas phase, no zero-point energy; relative to separate molecules; closed-shell steps only; lowest routes found; ±0.5 kcal/mol)

R = carbamoyl: NC(=O)C1CN1.O → NC(=O)C(N)CO

| R | barrier (kcal/mol) | reaction energy (kcal/mol) |
|---|---|---|
| fluoro | 55 | -33 |
| aminomethyl | 57 | -26 |
| amino | 59 | -26 |
| difluoromethyl | 60 | -25 |
| carbamoyl | 61 | -25 |